[1,4] shift of a group, calculated (gas phase, electronic energies; ±0.6 kcal/mol)

(reaction energy, barrier; kcal/mol)
C=C/N=C(\Br)SSN=O → C=CN(N=O)C(Br)=S=S: 19.3, 26.9
CP(C)CC[Se](C)=O → C[Se]CCP(C)(C)=O: -63.0, 29.7
C[O+](CC#N)C(C)(C)C → C[N+]#CCOC(C)(C)C: -14.5, 54.5
BC[C@@](C)(F)[C@](N)(F)Cl → CC(F)(C[BH2-]F)C(=[NH2+])Cl: 0.2, 13.9